Computed reactions and barriers (gas phase, electronic energies; products apart, ions in contact)

O=C(Cl)/C(=C/C=[CH2:1])[OH:2]>>O=C(Cl)C(/C=C\[CH3:1])=[O:2]
broken O2–H3; formed C1–H3
Ea = 134 ± 2 kJ/mol, ΔE +6 ± 2 kJ/mol

C=C/C=[C:1](\[OH:2])[C:3](=O)[Cl:4]>>C=CC=[C:1]=[O:2].[ClH:4].[O+]#[C-:3]
broken C1–C3, O2–H5, C3–Cl4; formed Cl4–H5
Ea = 182 ± 2 kJ/mol, ΔE +110 ± 2 kJ/mol

C=C/C=C(\[OH:1])[C:2](=O)[Cl:3]>>C=C/C=C1\[O:1][C:2]1=O.[ClH:3]
broken O1–H4, C2–Cl3; formed O1–C2, Cl3–H4
Ea = 205 ± 2 kJ/mol, ΔE +196 ± 2 kJ/mol


C#CC/C(=[O+]/[CH2:2][Si:3](C)(C)C)[OH:1]>>C#CC/C(=[O+]/[CH3:2])[O:1][Si:3](C)(C)C
broken O1–H4, C2–Si3; formed O1–Si3, C2–H4
Ea = 135 ± 3 kJ/mol, ΔE -124 ± 3 kJ/mol

C[Si](C)(C)C/[O+]=C(\O)[CH2:1]C#[CH:2]>>C[Si](C)(C)C/[O+]=C(\O)[CH:1]=C=[CH2:2]
broken C1–H3; formed C2–H3
Ea = 268 ± 3 kJ/mol, ΔE -28 ± 3 kJ/mol

C#C[CH2:1]/[C:2](=[O+]/C[Si](C)(C)C)[OH:3]>>C#C[CH3:1].C[Si](C)(C)C[O+]=[C:2]=[O:3]
broken C1–C2, O3–H4; formed C1–H4
Ea = 359 ± 3 kJ/mol, ΔE +135 ± 3 kJ/mol


C[C:1](Br)([CH2:2]CCO)[O:3]C=[S:4]>>C(=[O:3])[SH:4].C/[C:1](Br)=[CH:2]\CCO
broken C1–O3, C2–H5; formed S4–H5
Ea = 178 ± 3 kJ/mol, ΔE +53 ± 3 kJ/mol

OCCC[C:2](OC=S)([CH3:1])[Br:3]>>OCCC[C:2](OC=S)=[CH2:1].[BrH:3]
broken C1–H4, C2–Br3; formed Br3–H4
Ea = 178 ± 3 kJ/mol, ΔE +88 ± 3 kJ/mol

OCCC[C:2](Br)([CH3:1])[O:3]C=[S:4]>>C(=[O:3])[SH:4].OCCC[C:2](Br)=[CH2:1]
broken C1–H5, C2–O3; formed S4–H5
Ea = 181 ± 3 kJ/mol, ΔE +57 ± 3 kJ/mol

C[C:1](Br)(CCCO)[O:2][CH:3]=S>>C[CH:1](Br)CCCO.S=[C:3]=[O:2]
broken C1–O2, C3–H4; formed C1–H4
Ea = 262 ± 9 kJ/mol, ΔE -100 ± 3 kJ/mol

CC(Br)(C[CH2:1][CH2:2][OH:3])OC=S>>CC(Br)(C[CH3:1])OC=S.[CH2:2]=[O:3]
broken C1–C2, O3–H4; formed C1–H4
Ea = 395 ± 3 kJ/mol, ΔE +75 ± 3 kJ/mol